Calculated reactions and barriers (electronic energies, gas phase; reactants and products apart; machine-learned potential, ±0.6 kcal/mol)

CCN=C=C(N)N(C)C#[C:1][SH:2] → CCN=C=C(N)N(C)[C][CH:1]=[S:2] ([1,2] hydrogen shift): broken S2–H3; formed C1–H3; barrier 39.6 kcal/mol, reaction energy 3.7 kcal/mol

CC[N:1]=C=[C:2](N)[N:3](C)C#[C:4]S → CC[N:1](C#[C:2]N)[C:4](S)=C=[N:3]C ([3,3] sigmatropic shift): broken C2–N3; formed N1–C4; barrier 46.0 kcal/mol, reaction energy 2.5 kcal/mol

CCN=C=C([NH2:1])[N:2](C)C#CS → CCN=C=C([NH-:1])[NH+:2](C)C#CS ([1,3] hydrogen shift): broken N1–H3; formed N2–H3; barrier 63.4 kcal/mol, reaction energy 53.7 kcal/mol

C#CC1=C(N)C=[CH:1]OC(C)[CH2:2]1 → C#CC1=[CH:2]C(C)O[CH2:1]C=C1N ([1,5] hydrogen shift): broken C2–H3; formed C1–H3; barrier 42.1 kcal/mol, reaction energy 12.0 kcal/mol

CC1CC(C#[CH:1])=C([NH2:2])C=CO1 → CC1CC(=C=[CH2:1])C(=[NH:2])C=CO1 ([1,5] hydrogen shift): broken N2–H3; formed C1–H3; barrier 44.2 kcal/mol, reaction energy 2.6 kcal/mol

C#CC1=C(N)[CH:1]=C[O:2][CH:3](C)[CH2:4]1 → C#CC(=C(\N)[CH2:1]C=[O:2])/[CH:4]=[CH:3]\C (rearrangement): broken O2–C3, C4–H5; formed C1–H5; barrier 56.9 kcal/mol, reaction energy 7.6 kcal/mol

C#C[C:1]1=C(N)C=C[O:2][CH:3](C)[CH2:4]1 → C#C[CH:1](/C(N)=C\C=[O:2])/[CH:4]=[CH:3]\C (rearrangement): broken O2–C3, C4–H5; formed C1–H5; barrier 79.3 kcal/mol, reaction energy 11.6 kcal/mol

F[C:1]1(NCCl)C=C[O:2]1 → F/[C:1](=C\C=[O:2])NCCl (ring opening): broken C1–O2; barrier 13.1 kcal/mol, reaction energy -24.8 kcal/mol

F[C:1]1(NCCl)C=C[O:2]1 → F/[C:1](=C/C=[O:2])NCCl (ring opening): broken C1–O2; barrier 13.8 kcal/mol, reaction energy -30.8 kcal/mol

F[C:1]1(NCCl)[CH:2]=[CH:3][O:4]1 → F[C:1](NCCl)=[O:4].[CH:2]#[CH:3] (retro-[2+2] cycloaddition): broken C1–C2, C3–O4; barrier 56.3 kcal/mol, reaction energy -5.7 kcal/mol

C[BH2-:2][N+]#C/C=C\C#[CH:1] → C[BH:2]N=C=CC=C=[CH2:1] ([1,7] hydrogen shift): broken B2–H3; formed C1–H3; barrier 26.6 kcal/mol, reaction energy -22.2 kcal/mol

C#C/C=C\[C:1]#[N+:2][BH2-:3]C → C#C/C=C\[C:1]1=[NH+:2][BH-:3]1C (rearrangement): broken B3–H4; formed C1–B3, N2–H4; barrier 43.3 kcal/mol, reaction energy 6.0 kcal/mol

C#C/C=C\C#[N+:1][BH2-:2]C → C#C/C=C\[C][NH:1][BH:2]C ([1,2] hydrogen shift): broken B2–H3; formed N1–H3; barrier 50.7 kcal/mol, reaction energy 14.5 kcal/mol

C#C/C=C\[C:1]#[N+][BH2-:3][CH3:2] → C#C/C=C\[C:1](=N[BH2:3])[CH3:2] ([1,3] shift of a group): broken C2–B3; formed C1–C2; barrier 61.9 kcal/mol, reaction energy -19.5 kcal/mol

C=N[C:1](P)([OH:2])[O:3]C → C=N[C:1](P)=[O:2].C[OH:3] (loss of methanol): broken C1–O3, O2–H4; formed O3–H4; barrier 42.3 kcal/mol, reaction energy 6.1 kcal/mol

O[C:2](P)(N=[CH2:1])[O:3][CH3:4] → O/[C:2](P)=N\[CH3:1].[O:3]=[CH2:4] (loss of formaldehyde): broken C2–O3, C4–H5; formed C1–H5; barrier 43.9 kcal/mol, reaction energy 7.0 kcal/mol

C=N[C:1](OC)([OH:2])[PH2:3] → C=N[C:1](OC)=[PH:3].[OH2:2] (loss of water): broken C1–O2, P3–H4; formed O2–H4; barrier 51.7 kcal/mol, reaction energy 9.6 kcal/mol

O=[C:1]([Cl:2])[O:3][C:4](=O)SCCl → O=[C:1]=[O:3].O=[C:4](SCCl)[Cl:2] (loss of carbon dioxide): broken C1–Cl2, O3–C4; formed Cl2–C4; barrier 32.4 kcal/mol, reaction energy -18.6 kcal/mol

O=C(Cl)O[C:1](=O)[S:2][CH2:3][Cl:4] → O=C(Cl)O[C:1](=O)[Cl:4].[S:2]=[CH2:3] (fragmentation): broken C1–S2, C3–Cl4; formed C1–Cl4; barrier 56.6 kcal/mol, reaction energy 29.7 kcal/mol

O=C(Cl)OC(=[O:1])[S:2][CH2:3]Cl → O=C(Cl)OC([O:1][CH2:3]Cl)=[S:2] ([1,3] shift of a group): broken S2–C3; formed O1–C3; barrier 66.5 kcal/mol, reaction energy 15.8 kcal/mol

CCC(C)[SiH2:1][C:2](=O)[OH:3] → CCC(C)[SiH2:1][OH:3].[O+]#[C-:2] (loss of carbon monoxide): broken Si1–C2, C2–O3; formed Si1–O3; barrier 33.3 kcal/mol, reaction energy -14.7 kcal/mol

CCC(C)[SiH2:1]C(O)=[O:2] → CCC(C)[SiH:1]=C(O)[OH:2] ([1,3] hydrogen shift): broken Si1–H3; formed O2–H3; barrier 65.8 kcal/mol, reaction energy 44.9 kcal/mol

CCC(C)[SiH2:1][C:2](=O)[OH:3] → CCC(C)[SiH:1]=[C:2]=O.[OH2:3] (loss of water): broken Si1–H4, C2–O3; formed O3–H4; barrier 71.5 kcal/mol, reaction energy 41.1 kcal/mol

C[CH:1]1C=[C:2]1CN.FC1([SiH3:3])CC1 → C/[CH:1]=C/[CH:2](CN)[SiH2:3]C1(F)CC1 (two become one): broken C1–C2, Si3–H4; formed C2–Si3, C2–H4; barrier 41.6 kcal/mol, reaction energy -61.6 kcal/mol